Calculated reactions, lowest barriers found (electronic energies, gas phase; relative to separate molecules; products apart, ions in contact; closed-shell steps only)

C[C@H](O[SiH3])C(=O)[C@H](O)[C@H](C)O

| product | reaction energy (kcal/mol) | barrier (kcal/mol) |
|---|---|---|
| CC(O[SiH3])/C(O)=C/O.CC=O | +23 ± 1 | 35 ± 1 |
| C[C@@H]1O[C@@](O)([C@H](C)O[SiH3])[C@@H]1O | +7 ± 1 | 45 ± 1 |
| C=CO.CC(O[SiH3])/C(O)=C\O | +36 ± 1 | 61 ± 1 |
| C/C(O)=C/O.CC(C=O)O[SiH3] | +25 ± 1 | 69 ± 1 |
| C=CC(=O)[C@H](O)[C@H](C)O.O[SiH3] | +13 ± 1 | 72 ± 1 |
| C/C=C(/O)C(=O)C(C)O[SiH3].O | +12 ± 1 | 73 ± 1 |
| C=C[C@@H](O)C(=O)[C@H](C)O[SiH3].O | +19 ± 1 | 75 ± 1 |
| C/C(O)=C\C(=O)C(C)O[SiH3].O | +4 ± 1 | 78 ± 1 |
| CC(C=O)O[SiH3].CC(O)C=O | +20 ± 1 | 101 ± 1 |

* * *

C=C=C=C1CC(N)C(C)=N1

| product | reaction energy (kcal/mol) | barrier (kcal/mol) |
|---|---|---|
| C=C=CC(=C)/N=C(/C)C=N | +7 ± 1 | 59 ± 1 |
| CC#CC1=CC(N)C(C)=N1 | -9 ± 1 | 61 ± 1 |
| C=C=C=C1C[C@H]2N[C@@]2(C)N1 | +14 ± 1 | 71 ± 1 |
| C[C@]12CC#CC(=N1)C[C@@H]2N | +74 ± 1 | 75 ± 1 |
| C=C=C=C=N/C(C)=C(\C)N | +18 ± 1 | 95 ± 2 |

* * *

CC(C[SiH3])(CC(=O)F)NN

| product | reaction energy (kcal/mol) | barrier (kcal/mol) |
|---|---|---|
| CC1(C[SiH3])CC(=O)NN1.F | 0 ± 1 | 27 ± 1 |
| C[C@]1(C[SiH3])C[C@](O)(F)NN1 | 0 ± 1 | 38 ± 1 |
| C[C@]1(NN)C[SiH2]O[C@@H](F)C1 | -25 ± 1 | 49 ± 1 |
| CC(CC=O)(C[SiH2]F)NN | -28 ± 1 | 49 ± 1 |
| CC1(CC(=O)F)C[SiH2]NN1.[H][H] | +3 ± 1 | 53 ± 1 |
| CC(C)(C[SiH3])NNC(=O)F | -7 ± 1 | 83 ± 1 |

* * *

C[C@H]1[C@H]2C(=O)N12.SCC12CN1C2

| product | reaction energy (kcal/mol) | barrier (kcal/mol) |
|---|---|---|
| CC1N=C([O-])C1[N+]12CC1(CS)C2 | -14 ± 1 | 25 ± 1 |

* * *

COC#CBr.FCOPS

| product | reaction energy (kcal/mol) | barrier (kcal/mol) |
|---|---|---|
| C[O+]=C=CBr.FCOP[S-] | +20 ± 2 | 26 ± 2 |
| CO/C=C(/Br)P(S)OCF | -58 ± 1 | 28 ± 2 |

* * *

CC[C@H](O)[C@@H](C)PC

| product | reaction energy (kcal/mol) | barrier (kcal/mol) |
|---|---|---|
| CC/C=C(/C)PC.O | +11 ± 1 | 68 ± 1 |
| C/C=C\C(C)PC.O | +12 ± 1 | 68 ± 1 |
| CC.CPC(C)C=O | +10 ± 1 | 88 ± 1 |
| CCC(CC)OPC | -9 ± 1 | 95 ± 1 |
| CC.CP/C(C)=C/O | +17 ± 1 | 107 ± 1 |
| C/C=C/O.CCPC | +21 ± 1 | 109 ± 1 |

* * *

C=C=C1C=NOC1

| product | reaction energy (kcal/mol) | barrier (kcal/mol) |
|---|---|---|
| C=C1C/C1=C\N=O | +38 ± 2 | 66 ± 1 |
| [C-]#[N+]OCC=C=C | +44 ± 1 | 86 ± 1 |
| C#CC1=CNOC1 | +16 ± 1 | 97 ± 1 |

* * *

C=C(ON)C(=S)OC

| product | reaction energy (kcal/mol) | barrier (kcal/mol) |
|---|---|---|
| C=C1ONC1(S)OC | +17 ± 1 | 52 ± 1 |
| C=C=C([S-])OC.[NH2+]=O | +62 ± 2 | 63 ± 2 |
| C=C=C(S)OC.N=O | +57 ± 1 | 69 ± 1 |
| C=O.CC(=C=S)ON | +34 ± 1 | 76 ± 1 |

* * *

C/N=N\S.CC[SiH2][SiH3]

| product | reaction energy (kcal/mol) | barrier (kcal/mol) |
|---|---|---|
| CC[SiH2]/N=N/C.[SiH3]S | -33 ± 1 | 42 ± 1 |

* * *

CP(=[NH2+])=C([O-])F.NC1=C=NSN1

| product | reaction energy (kcal/mol) | barrier (kcal/mol) |
|---|---|---|
| CP(N)C(O)(F)c1ns[nH]c1=N | -44 ± 1 | -8 ± 1 |
| CP(N)C(O)(F)NC1=C=NSN1 | -5 ± 1 | 40 ± 1 |

* * *

C/C=N/C(F)(S)CC

| product | reaction energy (kcal/mol) | barrier (kcal/mol) |
|---|---|---|
| C/C=N/C(=S)CC.F | +8 ± 1 | 37 ± 1 |
| C/C=N/C(S)=C\C.F | +15 ± 1 | 45 ± 1 |
| C=C.CC/N=C(\F)S | +28 ± 1 | 61 ± 1 |
| C=C/N=C(\F)CC.S | +16 ± 1 | 63 ± 1 |
| CCN1SC1(F)CC | +17 ± 1 | 66 ± 2 |
| C=CNC(F)(S)CC | +6 ± 1 | 70 ± 1 |

* * *

CC[C@H](C=N)[C@H](C)NC

| product | reaction energy (kcal/mol) | barrier (kcal/mol) |
|---|---|---|
| C/C=N/C.CC/C=C/N | +17 ± 1 | 40 ± 1 |
| C/C=N\C.CC/C=C/N | +20 ± 1 | 41 ± 1 |
| CC[C@H]1[C@H](C)N(C)[C@@H]1N | 0 ± 1 | 55 ± 1 |
| C=C.CNC(C)/C=C/N | +27 ± 1 | 57 ± 1 |
| C.CCC(C=N)/C=N/C | +14 ± 1 | 83 ± 2 |
| C/C=N/C.CCCC=N | +15 ± 1 | 96 ± 1 |
| C=N.CC[C@H]1[C@H](C)N1C | +37 ± 1 | 97 ± 2 |
| C/C=N\C.CCCC=N | +19 ± 1 | 98 ± 1 |